Calculated reaction path (gas phase, electronic energies; machine-learned potential, ±5 kJ/mol)

C/N=C/C(=S)CBr → CN1C=C(CBr)S1 (ring closure (ring of 4))

Start (Å)
C -1.57 -0.26 1.93
N -0.77 0.62 1.11
C -0.13 0.09 0.15
C 0.74 0.87 -0.76
S 0.77 2.49 -0.81
C 1.63 0.04 -1.63
Br 0.53 -0.94 -2.92
H -2.60 0.11 1.94
H -1.21 -0.20 2.96
H -1.56 -1.30 1.60
H -0.18 -0.99 -0.04
H 2.16 -0.72 -1.07
H 2.30 0.66 -2.21

Saddle point (Å), 150 kJ/mol above the start
C -1.51 0.29 1.96
N -0.27 0.53 1.24
C 0.09 -0.38 0.31
C 0.67 0.28 -0.75
S 0.16 1.90 -0.51
C 1.59 -0.20 -1.79
Br 0.63 -0.70 -3.43
H -2.33 0.78 1.43
H -1.45 0.70 2.96
H -1.74 -0.78 2.00
H -0.12 -1.44 0.43
H 2.12 -1.10 -1.49
H 2.28 0.58 -2.09

Product (Å), 56 kJ/mol from the start
C -1.56 0.42 1.76
N -0.20 0.53 1.25
C 0.30 -0.55 0.48
C 0.68 0.09 -0.65
S 0.06 1.64 -0.09
C 1.49 -0.27 -1.83
Br 0.47 -0.08 -3.49
H -2.29 0.22 0.98
H -1.82 1.35 2.27
H -1.57 -0.39 2.49
H 0.37 -1.56 0.84
H 1.81 -1.30 -1.78
H 2.35 0.38 -1.96

Changing bonds at start, saddle and product (Å; atoms numbered as listed): N2–S5 3.09, 2.26, 1.76